Lowest calculated barriers found (electronic energies, gas phase; relative to separate molecules; products apart, ions in contact; closed-shell steps only)

From C=C(CC)/C(=C\F)OC

| product | reaction energy (kcal/mol) | barrier (kcal/mol) |
|---|---|---|
| CCC1=C(OC)C(F)C1 | -0.3 ± 0.6 | 47.0 ± 0.7 |

From C[C@@H]1CN(S)[C@H](O)N1

| product | reaction energy (kcal/mol) | barrier (kcal/mol) |
|---|---|---|
| CC1CN(S)C=N1.O | +6.9 ± 0.6 | 41.0 ± 0.6 |
| CC(CNS)NC=O | -6.4 ± 0.6 | 44.1 ± 0.6 |
| CC(CNS)/N=C/O | +4.8 ± 0.6 | 61.1 ± 0.6 |
| CC(N)CN(S)C=O | -5.5 ± 0.6 | 63.5 ± 0.6 |
| CC(CNS)/N=C\O | +5.5 ± 0.6 | 69.0 ± 0.6 |
| C=CCN(S)C(N)O | +13.9 ± 0.6 | 75.3 ± 0.6 |

From CC[C@@H](Cl)O[C@@H]1SCC1=O

| product | reaction energy (kcal/mol) | barrier (kcal/mol) |
|---|---|---|
| C=C=O.CCC(Cl)OC=S | +15.0 ± 0.7 | 47.1 ± 0.7 |
| CCC(=O)Cl.OC1=CSC1 | +8.8 ± 0.7 | 54.2 ± 0.8 |
| C=S.CCC(Cl)OC=C=O | +42.2 ± 0.7 | 55.7 ± 0.7 |
| CC[C@@H](Cl)O[C][C@@]1(O)CS1 | +48.8 ± 0.7 | 76.3 ± 0.7 |
| CCC(Cl)OC1[S+]2[CH-]C12O | +62.2 ± 0.7 | 78.0 ± 0.7 |

From CCNC1(N)CO1

| product | reaction energy (kcal/mol) | barrier (kcal/mol) |
|---|---|---|
| CCNC(=N)CO | -22.1 ± 0.5 | 13.0 ± 0.5 |
| CC/N=C(\N)CO | -22.5 ± 0.5 | 13.0 ± 0.5 |
| CC/N=C(\N)OC | -21.4 ± 0.5 | 47.4 ± 0.5 |
| CC/N=C(/N)CO | -18.1 ± 0.5 | 58.9 ± 0.5 |

From C1=C2CN=C2C1.C=C1COC1Cl

| product | reaction energy (kcal/mol) | barrier (kcal/mol) |
|---|---|---|
| Cl[C@@H]1OC[C@]12CN1CC3=C1C[C@H]32 | -19.0 ± 0.9 | 20.6 ± 0.8 |

From CCCSCNNC

| product | reaction energy (kcal/mol) | barrier (kcal/mol) |
|---|---|---|
| CCCS[CH-]N[NH2+]C | +60.0 ± 0.6 | 64.3 ± 0.6 |
| CCCSC=N.CN | -11.3 ± 0.6 | 64.8 ± 0.6 |
| C=N.CCCSCN | -4.1 ± 0.6 | 69.8 ± 2.1 |
| C=NNC.CCCS | +12.8 ± 0.6 | 70.3 ± 0.6 |
| C=CC.CNNCS | +21.5 ± 0.6 | 77.8 ± 0.6 |

From C[C@@]12O[C@@H]1NCS2

| product | reaction energy (kcal/mol) | barrier (kcal/mol) |
|---|---|---|
| CC(=O)C1NCS1 | -2.0 ± 0.5 | 27.1 ± 0.5 |
| CC1NCSC1=O | -28.1 ± 0.5 | 36.9 ± 0.5 |
| C=C1SCNC1O | -8.3 ± 0.5 | 47.3 ± 0.5 |
| CC1(O)C=NCS1 | -16.1 ± 0.5 | 55.8 ± 0.5 |

From C=C(O)/C(N)=C(/C)N

| product | reaction energy (kcal/mol) | barrier (kcal/mol) |
|---|---|---|
| CC(=N)/C(N)=C(\C)O | -5.1 ± 0.6 | 23.5 ± 0.6 |
| C=C=C(N)C(C)=N.O | +26.1 ± 0.6 | 53.4 ± 0.6 |
| CC(=[NH2+])/C([NH-])=C(/C)O | +29.3 ± 2.1 | 55.7 ± 0.6 |

From CC[C@@H](C)[C@@H](N)C1=CNC1

| product | reaction energy (kcal/mol) | barrier (kcal/mol) |
|---|---|---|
| C=C(C=N)[C@H](N)[C@H](C)CC | -21.3 ± 0.7 | 31.2 ± 0.7 |
| C1=CNC1.CCC(C)C=N | +20.7 ± 0.7 | 77.5 ± 2.1 |

From C#CC(=C)N=O.CN(C)NC#N

| product | reaction energy (kcal/mol) | barrier (kcal/mol) |
|---|---|---|
| C#C/C(C)=N/[O-].C[N+](C)=NC#N | +5.4 ± 2.2 | 33.8 ± 2.2 |
| C#CC(CN=C=NN(C)C)N=O | -6.5 ± 0.8 | 35.0 ± 0.9 |

From C[C@@]1(Cl)N(N)[C@@]1(C)C=O

| product | reaction energy (kcal/mol) | barrier (kcal/mol) |
|---|---|---|
| C/C(=C/O)C(C)(Cl)N=N | -8.4 ± 0.6 | 28.4 ± 0.6 |
| CC(=C\[O-])/[N+](N)=C(/C)Cl | +14.2 ± 0.6 | 30.1 ± 0.6 |
| C=C(Cl)N(N)/C(C)=C\O | +0.8 ± 0.6 | 40.2 ± 0.6 |
| C/C(=C\O)C(C)(Cl)N=N | -6.9 ± 0.6 | 44.7 ± 0.7 |
| C=C(Cl)C(C)(C=O)NN | -6.7 ± 0.6 | 69.4 ± 0.7 |

From C=C1NNCP(OS)S1

| product | reaction energy (kcal/mol) | barrier (kcal/mol) |
|---|---|---|
| CC1=[NH+]NCP(O[S-])S1 | +16.6 ± 0.7 | 30.8 ± 0.6 |
| CC(=N)SP(C=N)OS | -15.6 ± 0.7 | 44.9 ± 0.7 |
| C=C=NNCP(S)OS | +19.5 ± 0.6 | 56.5 ± 0.6 |
| CC1=NNCP(OS)S1 | -13.3 ± 0.7 | 57.4 ± 0.7 |
| C=C(N)SP(C=N)OS | -11.6 ± 0.6 | 60.2 ± 0.6 |
| C=C1[NH2+]N[CH-]P(OS)S1 | +51.8 ± 0.6 | 63.5 ± 0.7 |